Calculated relative energies of isomers, kcal/mol (gas phase, electronic energies; best shapes found; from a machine-learned potential, ±0.6 kcal/mol)

CC1=COC(C)=C(C)C(=S)C1  0.0
CC1=CO[C@@H](C)C(C)=C2S[C@@H]12  15.8
C=C=C(C)C(=S)CC(C)C=O  18.6
C=C=C(C)C(=S)C/C(C)=C\O  25.1
CC1=C2C[C@@](C)(S2)[C@@H]2O[C@]12C  60.4

C1=C[C@@H]2CO[C@H]1CS2  0.0
C=CCCC(=O)C=S  11.5
S=CC1CC=CCO1  12.2
C1=CC[C@@H]2S[C@@H]2OC1  13.3
OC/C=C\CC=C=S  27.7

COC1C=NC(C)=C(C#N)N1  0.0
COC1(C#N)NC=CN=C1C  3.0
C[C@@]12CO[C@]1(C#N)NCC=N2  6.8
CO[C@@]1(C#N)N=CC=N[C@@H]1C  8.0
CO[C@@]1(C#N)N=CC=N[C@H]1C  8.7
C=C1NC=CNC1(C#N)OC  12.1

CC1=C(C)C(C)P=N1  0.0
C=C1C(C)=NPC1C  1.2
C=C1NPC(C)C1=C  6.1
C=C1[C-](C)[NH+]=PC1C  15.5
C/C(N=P)=C1\CC1C  47.1

OC=C=NC=S  0.0
O/C=C1\C2SN12  31.8
O/C=C1C=[N+]\1[S-]  42.2

CC(C)NC(=O)O  0.0
CC(C)OC(N)=O  3.2
CC(C)OC(=N)O  21.1